Computed reactions, easiest found (gas phase, electronic energies; relative to the pair in contact; closed-shell steps only; ±1 kcal/mol)

Start: C[Si](C)(C)C1=CC(=O)OC1=O.O=[N+]=O
  C[Si](C)(C)C(=C=C(O)O[N+](=O)[O-])C#[O+]   activation energy 79 kcal/mol, energy change 46 kcal/mol

Start: C[C+](C)C.O=C1C=C([N+](=O)[O-])C(=O)O1
  CC(C)(C)OC1=[O+]C(C#[N+][O-])C(=O)O1   activation energy 81 kcal/mol, energy change -20 kcal/mol
  C[O+]1C(=O)C([N+](=O)[O-])=CC(=O)C1(C)C   activation energy 105 kcal/mol, energy change 23 kcal/mol